Easiest reactions found, calculated (gas phase, no zero-point energy; products apart; machine-learned potential)

Reactions of CC(=C/O)/C(Cl)=C/Br
  C/C(C=O)=C(\Cl)CBr   Ea = 24.1 ± 0.6 kcal/mol   energy change -8.6 ± 0.6 kcal/mol  ([1,5] hydrogen shift)
  CC(=C=CBr)C=O.Cl   Ea = 39.2 ± 0.6 kcal/mol   energy change +20.9 ± 0.6 kcal/mol  (loss of hydrogen chloride)
  CC1=C(Cl)[C@H](Br)[C@@H]1O   Ea = 44.5 ± 0.6 kcal/mol   energy change +3.0 ± 0.6 kcal/mol  (ring closure (ring of 4))

* * *

Reactions of N#C/C(=C(\F)Cl)C1CN1
  N#C/C(=C/C=N)C(F)Cl   Ea = 53.3 ± 2.1 kcal/mol   energy change -16.8 ± 0.6 kcal/mol

* * *

Reactions of CCOC(Cl)(Br)PCl
  Br.CCO/C(Cl)=P\Cl   Ea = 35.7 ± 0.6 kcal/mol   energy change +14.5 ± 0.6 kcal/mol  (loss of hydrogen bromide)
  CCO/C(Br)=P/Cl.Cl   Ea = 40.7 ± 0.6 kcal/mol   energy change +12.7 ± 0.6 kcal/mol  (loss of hydrogen chloride)
  CCOPC(Cl)(Cl)Br   Ea = 54.5 ± 0.6 kcal/mol   energy change +9.0 ± 0.6 kcal/mol
  CCO.Cl/P=C(\Cl)Br   Ea = 58.9 ± 0.6 kcal/mol   energy change +17.6 ± 0.6 kcal/mol  (loss of ethanol)
  CCO.Cl/P=C(/Cl)Br   Ea = 59.7 ± 0.6 kcal/mol   energy change +18.1 ± 0.6 kcal/mol  (loss of ethanol)
  CCBr.O=C(Cl)PCl   Ea = 61.5 ± 0.6 kcal/mol   energy change -3.0 ± 0.6 kcal/mol